[1,3] hydrogen shift, calculated (gas phase, no zero-point energy; closed-shell steps only; ±0.6 kcal/mol)

(barrier, reaction energy; kcal/mol)
- CC(C)C(S)N/C=C/N → CC(C)C(S)/N=C/CN: 65.7, -1.6
- CNC1=CCCCS1 → C/N=C1/CCCCS1: 59.2, -5.2
- CCC(N)(CO)NC → CCC(N)([CH-]O)[NH2+]C: 73.8, 62.3
- CSC1C=C([O-])NC1=O → CSC1C=C(O)N=C1[O-]: 41.3, 10.0
- B/C=C(\OCO)C(=N)N → B=CC(OCO)C(=N)N: 43.6, 23.0
- CC(=N)C(C)O[SiH2]N → C/C(N)=C(/C)O[SiH2]N: 68.7, 4.1
- CC(=O)OCOCCC(=O)O → C=C(O)OCOCCC(=O)O: 78.3, 28.4
- CC(=S)C(=N)S → CC(=S)C(N)=S: 30.0, -11.6
- C=CCCOCC(N)=O → C=CCCOCC(=N)O: 48.0, 12.3
- CSCOCC(C)=O → C=C(O)COCSC: 76.3, 11.0
- CC(=O)CCOCCCO → C=C(O)CCOCCCO: 68.6, 7.5
- CC(=O)NCOCBr → C=C(O)NCOCBr: 68.4, 26.3
- CNN=C=CN=O → CNN=C=C=NO: 52.0, 5.1
- C[C@@H]1CN[C@H](S)[C@@H](Cl)C1 → C[C@@H]1C[NH2+][C@H]([S-])[C@@H](Cl)C1: 28.5, 12.8
- CC1CC(=O)SC(F)=N1 → CC1C=C(O)SC(F)=N1: 70.9, 17.3